Calculated reactions (electronic energies, gas phase; relative to separate molecules; closed-shell steps only)

CC1=C(C)[C:1]2([SiH2]O1)[CH2:2][CH2:3]2 → CC1=C(C)[CH:1]([CH:3]=[CH2:2])[SiH2]O1 (rearrangement): broken C1–C2, C3–H4; formed C1–H4; activation energy 57.6 ± 2.1 kcal/mol

CC1=C(C)[C:1]2([SiH2]O1)[CH2:2][CH2:3]2 → CC1=C(C)/[C:1](=[CH:2]\[CH3:3])[SiH2]O1 (rearrangement): broken C1–C3, C2–H4; formed C3–H4; activation energy 59.5 ± 2.1 kcal/mol

CC1=C(C)[C:1]2([CH2:2][CH2:3]2)[SiH2:4]O1 → CC1=C(C)[C:1](=[CH2:2])[CH2:3][SiH2:4]O1 (rearrangement): broken C1–Si4, C2–C3; formed C3–Si4; activation energy 59.7 ± 2.1 kcal/mol

CC1=C(C)[C:1]2(C[CH2:2]2)[SiH2:3]O1 → Cc1o[siH:3][c:1](C[CH3:2])c1C (rearrangement): broken C1–C2, Si3–H4; formed C2–H4; activation energy 61.1 ± 2.1 kcal/mol

CC1=[C:2]([CH3:1])[O:3][SiH2]C12CC2 → CC(C1([SiH2][OH:3])CC1)=[C:2]=[CH2:1] (rearrangement): broken C1–H4, C2–O3; formed O3–H4; activation energy 78.3 ± 0.6 kcal/mol

CC1=C(C)[C:1]2([SiH2]O1)[CH2:2][CH2:3]2 → CC1=C(C)/[C:1](=[CH:3]/[CH3:2])[SiH2]O1 (rearrangement): broken C1–C2, C3–H4; formed C2–H4; activation energy 95.7 ± 0.6 kcal/mol


CC(CN)P(O[SH:1])O[CH:2]=[O:3] → C[C@H](CN)P1O[S:1][C@H:2]([OH:3])O1 (rearrangement): broken S1–H4; formed S1–C2, O3–H4; activation energy 40.7 ± 0.7 kcal/mol

NCC(P(OS)[O:2][CH:3]=O)[CH3:1] → NCC(P(OS)[OH:2])[CH2:1][CH:3]=O (rearrangement): broken C1–H4, O2–C3; formed C1–C3, O2–H4; activation energy 83.1 ± 0.7 kcal/mol


CC(Br)N(C[NH:3]C#[N:4])[N:2]=[CH2:1] → CC(Br)N1C[N:3]=C=[N:4][CH2:1][NH:2]1 (rearrangement): broken N3–H5; formed C1–N4, N2–H5; activation energy 40.8 ± 0.7 kcal/mol

CC(Br)[N:2](N=[CH2:1])[CH2:3][NH:4]C#N → CC(Br)/[N:2]=N/[CH3:1].N#C[N:4]=[CH2:3] (fragmentation): broken N2–C3, N4–H5; formed C1–H5; activation energy 42.8 ± 0.7 kcal/mol

N#CNC[N:2](N=[CH2:1])[CH:3](Br)[CH3:4] → Br[CH:3]=[CH2:4].N#CNC/[N:2]=N/[CH3:1] (fragmentation): broken N2–C3, C4–H5; formed C1–H5; activation energy 60.9 ± 0.7 kcal/mol

C=[N:1][N:2](CNC#N)[CH:3](C)[Br:4] → C/[CH:3]=[N:2]/CNC#N.C=[N:1][Br:4] (fragmentation): broken N1–N2, C3–Br4; formed N1–Br4; activation energy 63.3 ± 0.8 kcal/mol

C=N[N:1](CNC#N)[CH:2]([CH3:3])[Br:4] → C=N[NH+:1](CNC#N)[CH:2]=[CH2:3].[Br-:4] (loss of bromide): broken C2–Br4, C3–H5; formed N1–H5; activation energy 83.6 ± 0.7 kcal/mol


C1N2C(=[O:1])[NH:2]N12.OC1(Br)O[CH:4]=[CH:3]1 → O[C@]1(Br)O[C@H:4]([O:1]C2=[N:2]N3CN23)[CH2:3]1 (addition): broken N2–H5; formed O1–C4, H5–C3; activation energy 19.7 ± 0.8 kcal/mol

O=C1N2CN2[NH:1]1.OC1(Br)O[CH:3]=[CH:2]1 → O=C1N2CN2[N:1]1[C@@H:3]1O[C@](O)(Br)[CH2:2]1 (addition): broken N1–H4; formed N1–C3, H4–C2; activation energy 36.5 ± 0.8 kcal/mol